Isomers, calculated energies in kJ/mol (gas phase, electronic energies; best shapes found; ±2 kJ/mol)

CN1C[C@H]2C[C@@H]1C2  0
C=CCN(C)C=C  3
CC1C[C]N(C)C1  30

O=C(Cl)OC1CCC1  0
O=C(Cl)[C@H]1C[C@@H](O)C1  11
O[C@@]1(Cl)O[C@H]2C[C@@H]1C2  58
OC(O)(Cl)C1C=CC1  70

C[C@@H]1CO[C@H](C[SiH3])C1  0
CC(C=O)CCC[SiH3]  2
CC(/C=C/C[SiH3])CO  38
C=C(C)CC(O)C[SiH3]  39
CC(CO)C/C=C/[SiH3]  44

C=N[C@H](C)[C@@H](Cl)CN  0
C[C@@H]1[C@@H](Cl)CNN1C  48
C=NN(C)C(C)CCl  88
CC1C(Cl)[CH-]N[NH+]1C  345